Lowest calculated barriers found (gas phase, no zero-point energy; reactants and products apart; closed-shell steps only; machine-learned potential)

Reactant: CN1C(=O)C[C@@]12N[C@@H]2S
Product: CN1C(=O)CC1(N)C=S
Reaction energy: -0.66 ± 0.03 eV
Barrier: 1.52 ± 0.03 eV

Reactant: CN1C(=O)C[C@@]12N[C@@H]2S
Product: C=C1NC1S.CN=C=O
Reaction energy: 1.18 ± 0.03 eV
Barrier: 2.43 ± 0.03 eV

Reactant: CN1C(=O)C[C@@]12N[C@@H]2S
Product: CN1C(=O)C=C1C(N)S
Reaction energy: 0.22 ± 0.03 eV
Barrier: 2.79 ± 0.03 eV

Reactant: CN1C(=O)C[C@@]12N[C@@H]2S
Product: CN1C(=O)CC12C=N2.S
Reaction energy: 1.21 ± 0.03 eV
Barrier: 2.97 ± 0.03 eV

Reactant: CN1C(=O)C[C@@]12N[C@@H]2S
Product: C/N=C1/CC(=O)NC1S
Reaction energy: -1.37 ± 0.03 eV
Barrier: 3.17 ± 0.03 eV

Reactant: CN1C(=O)C[C@@]12N[C@@H]2S
Product: C=N[C@@]1(CC=O)N[C@@H]1S
Reaction energy: 0.67 ± 0.03 eV
Barrier: 3.41 ± 0.03 eV

Reactant: CN1C(=O)C[C@@]12N[C@@H]2S
Product: CN1C(=O)C=C1NCS
Reaction energy: -0.02 ± 0.03 eV
Barrier: 3.47 ± 0.03 eV

Reactant: N=C(N)C#C/C(C=S)=C\N
Product: NC1=C=C=C(C=S)C(N)N1
Reaction energy: 1.81 ± 0.03 eV
Barrier: 3.11 ± 0.03 eV

Reactant: N=C(N)C#C/C(C=S)=C\N
Product: C#C/C(C=S)=C\N.N#CN
Reaction energy: 0.96 ± 0.03 eV
Barrier: 3.12 ± 0.03 eV

Reactant: N=C(N)C#C/C(C=S)=C\N
Product: NCC(=C=C1N=C1N)C=S
Reaction energy: 1.94 ± 0.03 eV
Barrier: 3.68 ± 0.09 eV

Reactant: CNC1N=CCO1
Product: C/N=C/N=C\CO
Reaction energy: 0.37 ± 0.02 eV
Barrier: 1.84 ± 0.02 eV

Reactant: CNC1N=CCO1
Product: CN/C=N/CC=O
Reaction energy: -0.10 ± 0.02 eV
Barrier: 1.99 ± 0.02 eV

Reactant: CNC1N=CCO1
Product: CN.c1cocn1
Reaction energy: 0.13 ± 0.02 eV
Barrier: 2.18 ± 0.02 eV

Reactant: CNC1N=CCO1
Product: C/N=C\N=C/CO
Reaction energy: 0.56 ± 0.02 eV
Barrier: 2.36 ± 0.02 eV

Reactant: CNC1N=CCO1
Product: C1=NCCO1.C=N
Reaction energy: 0.68 ± 0.02 eV
Barrier: 2.50 ± 0.02 eV

Reactant: CNC1N=CCO1
Product: C/N=C/OCC=N
Reaction energy: 0.29 ± 0.02 eV
Barrier: 2.78 ± 0.02 eV

Reactant: CNC1N=CCO1
Product: C=CNC(=O)NC
Reaction energy: -1.02 ± 0.02 eV
Barrier: 3.42 ± 0.09 eV

Reactant: C1=CC2=C(C2)O1.C=C1NC1(O)Br
Product: O[C@@]1(Br)N=C1C[C@]12C[C@H]1C=CO2
Reaction energy: -3.55 ± 0.04 eV
Barrier: 0.08 ± 0.04 eV

Reactant: C1=CC2=C(C2)O1.C=C1NC1(O)Br
Product: O[C@@]1(Br)N=C1C[C@@]12C=CO[C@@H]1C2
Reaction energy: -3.49 ± 0.04 eV
Barrier: 0.15 ± 0.04 eV